Easiest reactions found, calculated (gas phase, electronic energies; reactants and products apart; closed-shell steps only)

# C[Si](C)(C)CC(O)C(=O)O
* CC(O)C(=O)O[Si](C)(C)C, energy change -26.6 ± 0.7 kcal/mol; barrier 56.2 ± 0.7 kcal/mol
* C[Si](C)(C)CC=O.O.[C-]#[O+], energy change 26.0 ± 0.7 kcal/mol; barrier 58.2 ± 0.7 kcal/mol
* C[C@]1(O)O[Si](C)(C)C[C@@H]1O, energy change -15.8 ± 0.7 kcal/mol; barrier 69.1 ± 0.8 kcal/mol
* C[Si](C)(C)/C=C/C(=O)O.O, energy change 12.4 ± 0.7 kcal/mol; barrier 70.5 ± 0.7 kcal/mol
* CC(O[Si](C)(C)C)C(=O)O, energy change -23.4 ± 0.7 kcal/mol; barrier 83.2 ± 0.7 kcal/mol
* C[Si](C)(C)CC(O)=C=O.O, energy change 47.9 ± 0.7 kcal/mol; barrier 87.9 ± 0.7 kcal/mol

---

# C=C=CC(F)(F)F.Cl
* C=C(Cl)CC(F)(F)F, energy change -31.3 ± 0.6 kcal/mol; barrier 43.5 ± 0.6 kcal/mol
* C/C(Cl)=C\C(F)(F)F, energy change -30.7 ± 0.6 kcal/mol; barrier 44.9 ± 0.6 kcal/mol
* FC(F)(F)/C=C\CCl, energy change -26.8 ± 0.6 kcal/mol; barrier 47.6 ± 0.6 kcal/mol
* C/C(Cl)=C/C(F)(F)F, energy change -30.1 ± 0.6 kcal/mol; barrier 47.9 ± 0.6 kcal/mol
* C=CC(Cl)C(F)(F)F, energy change -27.2 ± 0.6 kcal/mol; barrier 53.6 ± 0.6 kcal/mol

---

# C=C=Cc1ccc(C)cc1.O=COO
* Cc1ccc(/C=C2\CO2)cc1.O=CO, energy change -52.1 ± 0.6 kcal/mol; barrier 18.7 ± 0.6 kcal/mol

---

# BC(C)(COC)CN(C)O
* BC(C)(CN=C)COC.O, energy change -21.4 ± 0.7 kcal/mol; barrier 63.5 ± 0.7 kcal/mol

---

# C=C(Cl)SB(CC)OC=O
* C=C=S.CCB(Cl)OC=O, energy change 12.6 ± 0.7 kcal/mol; barrier 32.2 ± 0.7 kcal/mol
* C=C(Cl)SB(O)CC.[C-]#[O+], energy change 1.4 ± 0.7 kcal/mol; barrier 61.7 ± 0.7 kcal/mol
* C#CSB(CC)OC=O.Cl, energy change 30.0 ± 0.7 kcal/mol; barrier 62.3 ± 0.7 kcal/mol
* C#CCl.CCB(S)OC=O, energy change 41.0 ± 0.7 kcal/mol; barrier 99.4 ± 0.7 kcal/mol
* C[C@H]1C[C@@H](Cl)SB1OC=O, energy change -22.5 ± 0.7 kcal/mol; barrier 105.3 ± 0.8 kcal/mol

---

# CC1=C(N=O)C(Br)O1
* CC(=O)/C(=C/Br)N=O, energy change -17.3 ± 0.6 kcal/mol; barrier 19.8 ± 0.6 kcal/mol
* C=C1OC(Br)/C1=N/O, energy change -14.0 ± 0.6 kcal/mol; barrier 26.1 ± 0.6 kcal/mol
* CC(=O)/C([C]Br)=N/O, energy change 24.9 ± 2.1 kcal/mol; barrier 53.7 ± 0.6 kcal/mol
* CC1(Br)OC=C1N=O, energy change 2.4 ± 0.6 kcal/mol; barrier 56.6 ± 2.1 kcal/mol